Lowest calculated barriers found (electronic energies, gas phase; products apart, ions in contact; closed-shell steps only; machine-learned potential)

**CPC1=CCC(C)=CN1**

| product | reaction energy (kJ/mol) | barrier (kJ/mol) | kind |
|---|---|---|---|
| C/P=C1\[CH-]CC(C)=C[NH2+]1 | 196 ± 3 | 246 ± 3 | [1,3] hydrogen shift |
| C/P=C1/[CH-]CC(C)=C[NH2+]1 | 215 ± 3 | 247 ± 3 | [1,3] hydrogen shift |
| CPC1=NC[C@@]2(C)C[C@@H]12 | 40 ± 3 | 306 ± 3 |  |
| CP[C@@H]1N=C[C@]2(C)C[C@H]12 | 52 ± 3 | 309 ± 3 |  |
| C#CC.C=CC(=N)PC | 235 ± 3 | 345 ± 3 | retro-[4+2] cycloaddition |
| C=C1CC[C@@]2(PC)N[C@@H]12 | 75 ± 3 | 380 ± 3 |  |

**[NH3+]CO**

| product | reaction energy (kJ/mol) | barrier (kJ/mol) | kind |
|---|---|---|---|
| C=[NH2+].O | 18 ± 1 | 141 ± 1 | loss of water |
| C=O.[NH4+] | 0 ± 1 | 154 ± 1 | loss of formaldehyde |
| [H][H].[NH2+]=CO | 73 ± 1 | 342 ± 1 | loss of hydrogen |
| [H][H].[NH3+]C=O | 150 ± 1 | 437 ± 1 | loss of hydrogen |

**CCSC(C)C1=C(C)C1**

| product | reaction energy (kJ/mol) | barrier (kJ/mol) | kind |
|---|---|---|---|
| C=C1C/C1=C\C.CCS | 88 ± 3 | 234 ± 3 |  |
| C.CCS/C=C1C=C/1C | 91 ± 3 | 332 ± 9 | loss of methane |
| C=C=C(C)C(C)SCC | -66 ± 3 | 354 ± 3 |  |

**C/C=C/N1C=CC1**

| product | reaction energy (kJ/mol) | barrier (kJ/mol) | kind |
|---|---|---|---|
| C=C/C=N/C=C/C | -99 ± 2 | 110 ± 2 | ring opening |
| C=C/C=N\C=C\C | -83 ± 2 | 186 ± 2 | ring opening |
| C#CC.C1=NCC1 | 108 ± 2 | 292 ± 2 |  |

**CC1=C(C(C)[SiH3])C(=O)NC1**

| product | reaction energy (kJ/mol) | barrier (kJ/mol) | kind |
|---|---|---|---|
| CC1=C2[C@H](C)[SiH2]O[C@@H]2NC1 | -30 ± 3 | 205 ± 3 |  |
| C[C@@H]([SiH3])C1=C([O-])[NH+]=C[C@@H]1C | 172 ± 3 | 219 ± 3 | [1,2] hydrogen shift |
| CC1=C(C(C)[SiH3])C(O)=NC1 | 51 ± 3 | 221 ± 3 | [1,3] hydrogen shift |
| C[C@@H]1CNC(=O)[C@@]12[SiH2][C@H]2C | 60 ± 3 | 245 ± 3 |  |
| C=C1CNC(=O)/C1=C/C.[SiH4] | 141 ± 3 | 277 ± 3 |  |
| C.C=C1CNC(=O)/C1=C\[SiH3] | 96 ± 3 | 331 ± 9 | loss of methane |
| C/C(=C\C(C)[SiH3])CN=C=O | 82 ± 3 | 376 ± 3 |  |

**COC[NH3+]**

| product | reaction energy (kJ/mol) | barrier (kJ/mol) | kind |
|---|---|---|---|
| C=[NH2+].CO | 39 ± 1 | 125 ± 1 | loss of methanol |
| COC=[NH2+].[H][H] | 68 ± 1 | 331 ± 1 | loss of hydrogen |
| C.[NH3+]C=O | 40 ± 1 | 372 ± 2 | loss of methane |

**CC#CC(O)(CN)CO**

| product | reaction energy (kJ/mol) | barrier (kJ/mol) | kind |
|---|---|---|---|
| C=C=C=C(CN)CO.O | 104 ± 3 | 275 ± 3 | loss of water |
| CC(O)=C=C(CN)CO | 13 ± 3 | 290 ± 3 | [1,3] shift of a group |
| C/C=C1/OC1(CN)CO | 35 ± 3 | 312 ± 3 |  |
| CC1=CC(O)(CN)CO1 | -109 ± 3 | 316 ± 3 |  |
| C/C=C1/OCC1(O)CN | -19 ± 3 | 325 ± 3 |  |
| CC#C/C(=C\N)CO.O | 26 ± 3 | 325 ± 3 | loss of water |
| C#CC.NCC(=O)CO | 60 ± 3 | 326 ± 3 |  |
| CC1=CC(O)(CO)CN1 | -119 ± 3 | 350 ± 9 |  |
| CC#CC(=O)CO.CN | 63 ± 3 | 392 ± 3 | loss of methylamine |

**NC(=O)C[NH3+]**

| product | reaction energy (kJ/mol) | barrier (kJ/mol) | kind |
|---|---|---|---|
| NCC(=[NH2+])O | 12 ± 1 | 19 ± 1 | [1,4] hydrogen shift |
| N=C(O)C[NH3+] | 84 ± 1 | 228 ± 1 | [1,3] hydrogen shift |
| N.[NH2+]=C1CO1 | 238 ± 2 | 286 ± 2 | loss of ammonia |
| C[NH3+].N=C=O | 32 ± 1 | 354 ± 2 | loss of isocyanic acid |